Computed reactions, easiest found (electronic energies, gas phase; products apart; closed-shell steps only; machine-learned potential)

# CC[C@]1(C)CCB[C@H]1PBr

| product | reaction energy (kcal/mol) | barrier (kcal/mol) |
|---|---|---|
| CCC1(C)CCB(PBr)C1 | -7 ± 1 | 39 ± 1 |
| CC1(CPBr)CCBCC1 | 0 ± 1 | 47 ± 1 |
| Br.CCC1(C)CCBC1=P | 36 ± 1 | 55 ± 1 |
| CCC(C)CC/B=C\PBr | 22 ± 1 | 66 ± 1 |
| CC[C@]1(C)CB(C)[C@H]1PBr | 7 ± 1 | 66 ± 1 |

---

# C=C(ON)C(C)/C(N)=C/S

| product | reaction energy (kcal/mol) | barrier (kcal/mol) |
|---|---|---|
| C=C(ON)C(C)C(=N)CS | 1 ± 1 | 38 ± 1 |
| C[C@H]1C(=N)[C@@H](S)C[C@@H]1ON | -14 ± 1 | 75 ± 2 |
| CC1=C(N)[C@H](S)C[C@@H]1ON | -15 ± 1 | 78 ± 1 |
| C#CON.C/C=C(/N)CS | 57 ± 1 | 82 ± 1 |

---

# C=NOC(S)(CC)C(N)=O

| product | reaction energy (kcal/mol) | barrier (kcal/mol) |
|---|---|---|
| CCC(=S)C(N)=O.CN=O | 25 ± 1 | 49 ± 1 |
| CCC1(S)ONCOC1=N | 13 ± 1 | 52 ± 1 |
| CC/C(S)=C(/N)OCN=O | 40 ± 1 | 57 ± 1 |
| C=NOC(=S)C(N)=O.CC | 16 ± 1 | 82 ± 1 |

---

# C#CC(=O)SCBS

| product | reaction energy (kcal/mol) | barrier (kcal/mol) |
|---|---|---|
| C=C1B(S)CSC1=O | -52 ± 1 | 22 ± 1 |
| C=C=C=O.S=CBS | 32 ± 1 | 37 ± 1 |
| O=C1C=CB(S)CS1 | -50 ± 1 | 40 ± 1 |
| OC1=C=CS[BH-]2C[S+]21 | 14 ± 1 | 49 ± 1 |

---

# CN[C@]12OC[C@H]1O2

| product | reaction energy (kcal/mol) | barrier (kcal/mol) |
|---|---|---|
| C/[NH+]=C1\OCC1[O-] | 6 ± 1 | 9 ± 1 |
| C=COC(=O)NC | -54 ± 1 | 25 ± 1 |
| CNC(=O)CC=O | -63 ± 1 | 34 ± 1 |

---

# CC1(CO)CN2ON=C21

| product | reaction energy (kcal/mol) | barrier (kcal/mol) |
|---|---|---|
| CC1(CO)CN=C1N=O | -41 ± 2 | 13 ± 2 |
| CC(C#N)(CO)CN=O | -67 ± 1 | 25 ± 2 |
| C=NON=C=C(C)CO | -14 ± 1 | 43 ± 1 |